Computed reactions, easiest found (electronic energies, gas phase; reactants and products apart; machine-learned potential, ±0.6 kcal/mol)

From COC1NC=NCO1
→ C=NC=N.COC=O: activation energy 41.5 kcal/mol; energy change 16.2 kcal/mol  (retro-[4+2] cycloaddition)
→ CO/C=N/C=N\CO: activation energy 64.8 kcal/mol; energy change 9.6 kcal/mol
→ CO/C=N\C=N/CO: activation energy 69.8 kcal/mol; energy change 15.7 kcal/mol
→ COC/N=C\NC=O: activation energy 78.4 kcal/mol; energy change 3.6 kcal/mol


From CC=C=CNC.FC1C[SiH2]1
→ CC=C=CCC(F)[SiH2]NC: activation energy 27.1 kcal/mol; energy change -58.5 kcal/mol


From SCNOCS
→ [S-]C[NH2+]OCS: activation energy 38.4 kcal/mol; energy change 26.6 kcal/mol  ([1,3] hydrogen shift)
→ C=S.ONCS: activation energy 46.3 kcal/mol; energy change 21.2 kcal/mol
→ C=NOCS.S: activation energy 53.0 kcal/mol; energy change 10.5 kcal/mol  (loss of hydrogen sulfide)
→ SCOCNS: activation energy 57.2 kcal/mol; energy change -23.0 kcal/mol
→ C=S.NOCS: activation energy 87.8 kcal/mol; energy change 24.7 kcal/mol


From CC(C)CC(C=N)CN
→ C=N.CC(C)C/C=C/N: activation energy 43.2 kcal/mol; energy change 24.3 kcal/mol
→ C[C@H]1C[C@@H](CN)[C@H](N)C1: activation energy 87.5 kcal/mol; energy change -9.9 kcal/mol
→ C#N.CC(C)CCCN: activation energy 100.7 kcal/mol; energy change 10.4 kcal/mol  (loss of hydrogen cyanide)
→ C=N.CC(C)CCC=N: activation energy 103.7 kcal/mol; energy change 22.8 kcal/mol